Easiest reactions found, calculated (electronic energies, gas phase; products apart; closed-shell steps only; ±2 kJ/mol)

C=NOC(=O)CCl
- C#N.O=C(O)CCl: barrier 142 kJ/mol, energy change -138 kJ/mol  (loss of hydrogen cyanide)
- C=NO/C(O)=C\Cl: barrier 291 kJ/mol, energy change 83 kJ/mol  ([1,3] hydrogen shift)
- C=NOCC(=O)Cl: barrier 292 kJ/mol, energy change 19 kJ/mol
- N=COC(=O)CCl: barrier 301 kJ/mol, energy change -149 kJ/mol

CC(=O)NC(C)F
- C/C(O)=N\C(C)F: barrier 188 kJ/mol, energy change 54 kJ/mol  ([1,3] hydrogen shift)
- C/C=N\C(C)=O.F: barrier 217 kJ/mol, energy change 98 kJ/mol  (loss of hydrogen fluoride)
- CC(=O)F.CC=N: barrier 218 kJ/mol, energy change 94 kJ/mol
- C/C=N/C(C)=O.F: barrier 218 kJ/mol, energy change 92 kJ/mol  (loss of hydrogen fluoride)
- C=CNC(C)=O.F: barrier 225 kJ/mol, energy change 70 kJ/mol  (loss of hydrogen fluoride)
- C=CF.CC(=N)O: barrier 271 kJ/mol, energy change 158 kJ/mol
- C=C(O)NC(C)F: barrier 283 kJ/mol, energy change 99 kJ/mol  ([1,3] hydrogen shift)
- CC(=N)OC(C)F: barrier 315 kJ/mol, energy change 60 kJ/mol  ([1,3] shift of a group)
- C.CC(F)N=C=O: barrier 363 kJ/mol, energy change 72 kJ/mol  (loss of methane)
- C=CF.CC(N)=O: barrier 374 kJ/mol, energy change 114 kJ/mol
- C.CC(=O)/N=C\F: barrier 445 kJ/mol, energy change 116 kJ/mol  (loss of methane)

N#CCC(F)CCCl
- F.N#C/C=C\CCCl: barrier 252 kJ/mol, energy change 55 kJ/mol  (loss of hydrogen fluoride)
- C=CC(F)CC#N.Cl: barrier 268 kJ/mol, energy change 86 kJ/mol  (loss of hydrogen chloride)
- F.N#C/C=C/CCCl: barrier 271 kJ/mol, energy change 59 kJ/mol  (loss of hydrogen fluoride)
- F.N#CC/C=C/CCl: barrier 272 kJ/mol, energy change 64 kJ/mol  (loss of hydrogen fluoride)
- C=C=N.F/C=C/CCl: barrier 316 kJ/mol, energy change 225 kJ/mol
- C=C=N.F/C=C\CCl: barrier 325 kJ/mol, energy change 223 kJ/mol
- N=C=CC(F)CCCl: barrier 385 kJ/mol, energy change 111 kJ/mol
- CCCl.N#C/C=C/F: barrier 473 kJ/mol, energy change 112 kJ/mol